Easiest reactions found, calculated (gas phase, electronic energies; from a machine-learned potential, ±3 kJ/mol)

product, barrier, reaction energy (kJ/mol)

O=C=C1[C@H](O)[C@@]2(O)CCP1C2
O=CC1(O)CCP(C#CO)C1	215	160
O=C=CP1CCC(O)(C=O)C1	231	34
CP1CCC(=O)C(O)C1=C=O	332	14
OC#C[C@H](O)[C@@]1(O)CC=PC1	345	236
CCP1CC(=O)C(O)C1=C=O	356	28